Calculated reactions, lowest barriers found (gas phase, electronic energies; products apart; closed-shell steps only)

{
  "reactant": "C=C/C(N)=C\\C(O)=C(C)C",
  "reactions_kcal_mol": [
    {
      "product": "CC1(C)CC=C(N)C=C1O",
      "barrier": 31,
      "reaction_energy": -19,
      "error": 1,
      "type": "ring closure (ring of 6)"
    },
    {
      "product": "C=C=C(N)/C=C(/O)C(C)C",
      "barrier": 41,
      "reaction_energy": 18,
      "error": 1,
      "type": "[1,5] hydrogen shift"
    },
    {
      "product": "CC1C(N)=CC(=O)C1(C)C",
      "barrier": 47,
      "reaction_energy": -36,
      "error": 1
    },
    {
      "product": "C=C1C(N)C=C(O)C1(C)C",
      "barrier": 53,
      "reaction_energy": -9,
      "error": 1
    },
    {
      "product": "C=CC(=N)CC(O)=C(C)C",
      "barrier": 63,
      "reaction_energy": 0,
      "error": 1,
      "type": "[1,3] hydrogen shift"
    }
  ]
}

{
  "reactant": "C/C=C1\\[C@@H](CN)C[C@@H]1ON",
  "reactions_kcal_mol": [
    {
      "product": "CCC1=CCC1CN.N=O",
      "barrier": 48,
      "reaction_energy": 28,
      "error": 1
    }
  ]
}

{
  "reactant": "C[C@@]12C[C@@H]1SCC2=S",
  "reactions_kcal_mol": [
    {
      "product": "CC1=C(C)C(=S)CS1",
      "barrier": 49,
      "reaction_energy": -21,
      "error": 2
    },
    {
      "product": "C[C@@]12C[C@@H]1SC=C2S",
      "barrier": 62,
      "reaction_energy": 1,
      "error": 1,
      "type": "[1,3] hydrogen shift"
    },
    {
      "product": "C=C1C(=S)CSC1C",
      "barrier": 63,
      "reaction_energy": -6,
      "error": 2
    },
    {
      "product": "C=C1CCSCC1=S",
      "barrier": 69,
      "reaction_energy": -4,
      "error": 2
    },
    {
      "product": "CC1=CCSCC1=S",
      "barrier": 83,
      "reaction_energy": -9,
      "error": 1
    },
    {
      "product": "CC1(C(=S)CS)C=C1",
      "barrier": 85,
      "reaction_energy": 45,
      "error": 1
    }
  ]
}